Calculated barriers (gas phase, no zero-point energy; from a machine-learned potential, ±0.4 kcal/mol)

From COCO[SiH3]

| product | barrier (kcal/mol) | kind |
|---|---|---|
| C=O.CO[SiH3] | 34.7 | loss of formaldehyde |
| COC=O.[SiH4] | 67.3 |  |
| C=[O+][SiH2-].CO | 71.4 | loss of methanol |
| C1OC[SiH2]O1.[H][H] | 77.2 | loss of hydrogen |
| COC[SiH2]O | 99.6 |  |